[1,5] shift of a group, calculated barrier and reaction energy (gas phase, electronic energies; closed-shell steps only)

(barrier, reaction energy; eV)
Cc1cc(Cl)n(F)n1>>Cc1cc(Cl)nn1F  2.55 ± 0.09  -0.16 ± 0.02
O=P(O)(O)O/C=C\c1ccco1>>O=C/C=C1/OC=CC1P(=O)(O)O  2.10 ± 0.04  0.67 ± 0.04
S=CC#CSS>>S=C=C=CSS  1.77 ± 0.02  -0.29 ± 0.02
S=C=C=C1OC[C@H]2C[C@@H]12>>C1#CC2=CCC(CO2)S1  3.42 ± 0.03  2.64 ± 0.03
CC/C(N)=C(\N=N)SC>>C=C(N)/C(=N\NC)SC  3.15 ± 0.03  0.32 ± 0.03
C=C/C(NO)=C(/S)CCCO>>C=C(S)/C(=C\CCCO)NO  3.23 ± 0.03  0.10 ± 0.03